Loss of methylamine, calculated reaction energy (gas phase, electronic energies; products apart; closed-shell steps only; machine-learned potential, ±2 kJ/mol)

reaction energy in kJ/mol
- CN[C@@](O)(F)[C@H](C)N → CC(N)C(=O)F.CN: 47
- CNC(C)NPC → C/C=N/PC.CN: 74
- NCC(S)C(=O)F → CN.O=C(F)C=S: 130
- CN[C@@](C)(OC[SiH3])[C@H](C)S → C/C(S)=C(/C)OC[SiH3].CN: 87
- CN[C@@H]1CCN(Br)[C@H]1CF → CN.FCC1C=CCN1Br: 89
- COC(C)(C)N → CC(C)=O.CN: 26
- C=C(C)C(O)(CN)OC → C=C(C)C(=O)OC.CN: 7